Easiest reactions found, calculated (gas phase, electronic energies; closed-shell steps only)

**CC1=NC2=C[C@H](C)CO[C@@H]2O1**
  CC(=O)/N=C1/[C@@H]2[C@H]1OC[C@H]2C   activation energy 222 ± 3 kJ/mol, ΔE = +134 ± 3 kJ/mol  ([1,5] shift of a group)

**C=CC1=NC(=O)CC(C)(N)S1**
  C=C[C@H]1N=C2O[C@H]2[C@](C)(N)S1   activation energy 371 ± 3 kJ/mol, ΔE = +237 ± 3 kJ/mol

**CC1(C)C(=N)NOC(N)C1=O**
  CC1(C)C(=O)C(N)ON=C1N   activation energy 182 ± 3 kJ/mol, ΔE = -26 ± 3 kJ/mol  ([1,3] hydrogen shift)
  CC(C)(C(=O)C=N)/C(N)=[NH+]\[O-]   activation energy 204 ± 3 kJ/mol, ΔE = +60 ± 3 kJ/mol
  CC(C)(C(=N)N)C(=O)C(N)=O   activation energy 219 ± 9 kJ/mol, ΔE = -231 ± 3 kJ/mol
  CC(C)(C(=N)N=O)/C(O)=C/N   activation energy 227 ± 3 kJ/mol, ΔE = +131 ± 9 kJ/mol
  CC(C)(C(=N)NO)C(=O)C=N   activation energy 259 ± 3 kJ/mol, ΔE = +43 ± 3 kJ/mol
  CC(C)(C#N)C(=O)C(N)ON   activation energy 275 ± 3 kJ/mol, ΔE = +15 ± 3 kJ/mol
  CC1(C)C(=N)N2O[C@H](N)[C@]21O   activation energy 338 ± 3 kJ/mol, ΔE = +127 ± 3 kJ/mol